Easiest reactions found, calculated (gas phase, no zero-point energy; relative to separate molecules; closed-shell steps only; ±0.7 kcal/mol)

Reactions of CC(C)=C(F)S.CC1BC(=N)N1

| product | barrier (kcal/mol) | reaction energy (kcal/mol) | kind |
|---|---|---|---|
| CC(C)=C(F)S[BH-]1C(=N)[NH2+]C1C | 10.3 | -34.9 | addition |
| C/C=N/C(=N)[BH2-][SH+]C(F)=C(C)C | 52.2 | -15.4 |  |

* * *

Reactions of CN1C(=O)CCC1=C=C=O

| product | barrier (kcal/mol) | reaction energy (kcal/mol) | kind |
|---|---|---|---|
| C=NC(=O)CCC#CC=O | 73.4 | 42.1 |  |
| CN1C(=C=C=O)CC=C1O | 80.4 | 25.2 | [1,3] hydrogen shift |
| CN1C(=O)CC=C1C#CO | 81.3 | 30.4 | [1,5] hydrogen shift |
| C/N=C1/CCC#CC(=O)O1 | 87.1 | 48.3 | [3,3] sigmatropic shift |
| C[NH+]1C(=O)CC=C1C#C[O-] | 92.3 | 51.9 | hydrogen shift |